Loss of ethane: 6 computed examples (gas phase, electronic energies; products apart; closed-shell steps only; from a machine-learned potential, ±0.7 kcal/mol)

(reaction energy; kcal/mol)
C=C(CC)NC(C)C → C=C=NC(C)C.CC: 26.8
CCC/N=C(/N)C(C)Cl → C=N/C(N)=C(/C)Cl.CC: 31.7
CCC(S)(Cl)SC → CC.CSC(=S)Cl: 11.1
CCC(C)(C)NC(C)(C)N → CC.CC(C)=NC(C)(C)N: 12.5
C=C(C)C(CC)(OC)PCl → C=C(C)/C(OC)=P\Cl.CC: 14.7
C=C(C)[C@H](O)[C@](O)(CC)CF → C=C(C)C(O)C(=O)CF.CC: 14.6